Calculated reactions (electronic energies, gas phase; relative to separate molecules; machine-learned potential, ±3 kJ/mol)

N#C/[CH:1]=C/[CH:2]1CC1.O[CH:4]=[CH2:3] → N#C[C@H:1](C=[C:2]1CC1)[C@@H:4](O)[CH3:3] (addition): broken C2–H5; formed C1–C4, H5–C3; barrier 169 kJ/mol   ΔE -46 kJ/mol

C(/C=[CH:1]/C1CC1)#[N:2].O[CH:4]=[CH2:3] → O[C@@H:4]1[C@H:1](C2CC2)C=C=[N:2][CH2:3]1 ([4+2] cycloaddition): formed C1–C4, N2–C3; barrier 199 kJ/mol   ΔE 96 kJ/mol

C(=C\[C:1]#[N:2])/C1CC1.C(=[CH2:3])[OH:4] → C([CH2:3]/[N:2]=[CH:1]/C=C/C1CC1)=[O:4] (addition): broken O4–H5; formed C1–H5, N2–C3; barrier 204 kJ/mol   ΔE -30 kJ/mol

C(/[CH:1]=C/C1CC1)#[N:2].O[CH:4]=[CH2:3] → O[CH:4]([N:2]=C=[C:1]=CC1CC1)[CH3:3] (addition): broken C1–H5; formed N2–C4, H5–C3; barrier 206 kJ/mol   ΔE 70 kJ/mol

C(=C\[C:1]#[N:2])/C1CC1.C=C[OH:3] → C=C[O:3][C:1](/C=C/C1CC1)=[NH:2] (addition): broken O3–H4; formed C1–O3, N2–H4; barrier 219 kJ/mol   ΔE -23 kJ/mol